Loss of carbon monoxide, calculated barrier and reaction energy (gas phase, electronic energies; products apart; closed-shell steps only)

(barrier, reaction energy; kcal/mol)
C/C=C(\C=O)CC=O>>C=C(C=O)CC.[C-]#[O+]  48.0 ± 0.3  -0.7 ± 0.3
C=CCC1OC1=C=O>>C=CCC=C=O.[C-]#[O+]  24.8 ± 2.0  -42.8 ± 0.3
CC(=C=O)CC(C)C>>C/C=C\C(C)C.[C-]#[O+]  84.5 ± 0.3  +1.1 ± 0.3
CC(NN)C(=O)[SiH2]OCBr>>CC(NN)[SiH2]OCBr.[C-]#[O+]  48.0 ± 0.7  +2.8 ± 0.7
CC(=O)C(=S)C=O>>CC(=O)[C]S.[C-]#[O+]  54.0 ± 0.5  +39.9 ± 0.5
O=C1SCC(O)C(=O)S1>>O=CCSC(=O)S.[C-]#[O+]  55.5 ± 0.7  +16.2 ± 0.6
C=C1CC(=C=O)NC(F)C1>>C=C(CC#N)CCF.[C-]#[O+]  83.9 ± 0.7  -7.2 ± 0.7
C=CC(CC)=[N+]=C=C[O-]>>[C-]#[N+]C(C=C)CC.[C-]#[O+]  29.7 ± 0.6  -21.4 ± 0.6
O=C1CCOCO1>>C1COCO1.[C-]#[O+]  103.1 ± 0.4  +23.2 ± 0.3